Easiest reactions found, calculated (gas phase, electronic energies; products apart)

Reactions of COC(=C=O)OCCN
→ C=CN.COC(=O)C=O: reaction energy -129 ± 3 kJ/mol, activation energy 134 ± 3 kJ/mol
→ COC#CO.NCC=O: reaction energy 133 ± 3 kJ/mol, activation energy 265 ± 3 kJ/mol
→ C=O.NCCOC#CO: reaction energy 153 ± 3 kJ/mol, activation energy 269 ± 3 kJ/mol  (loss of formaldehyde)
→ C=N.COC(=C=O)OC: reaction energy 115 ± 3 kJ/mol, activation energy 465 ± 3 kJ/mol

---

Reactions of C=CC(C)C(=C=N)OC
→ COC1(C#N)[C@@H](C)[C@@H]1C: reaction energy -109 ± 3 kJ/mol, activation energy 110 ± 3 kJ/mol
→ C=CC(C)C#CN.C=O: reaction energy 75 ± 3 kJ/mol, activation energy 231 ± 3 kJ/mol  (loss of formaldehyde)

---

Reactions of C#C[C@@]1(F)O[C@@H]1C=O
→ C#CC1(F)OC=CO1: reaction energy -56 ± 2 kJ/mol, activation energy 183 ± 2 kJ/mol  ([1,3] shift of a group)
→ C#CC(F)C(=O)C=O: reaction energy -57 ± 2 kJ/mol, activation energy 246 ± 9 kJ/mol
→ C#CC(=O)C(F)C=O: reaction energy -64 ± 2 kJ/mol, activation energy 257 ± 2 kJ/mol
→ O=CC1OC=C=C1F: reaction energy 52 ± 3 kJ/mol, activation energy 270 ± 2 kJ/mol  ([1,3] shift of a group)
→ C#CC1(F)O/C1=C/O: reaction energy 88 ± 2 kJ/mol, activation energy 301 ± 2 kJ/mol  ([1,3] hydrogen shift)
→ C#CC(O)(F)C=C=O: reaction energy -71 ± 2 kJ/mol, activation energy 311 ± 9 kJ/mol